Lowest calculated barriers found (gas phase, no zero-point energy; relative to separate molecules; products apart, ions in contact; closed-shell steps only)

product, barrier, reaction energy (kcal/mol)

Start: CO/N=C\C(O)O
CO/N=C\C=O.O	46.9 ± 0.5	10.4 ± 0.5  (loss of water)
C=O.N=CC(O)O	56.8 ± 2.1	-13.4 ± 0.5  (loss of formaldehyde)
C[O-].[NH+]#CC(O)O	74.9 ± 0.5	39.8 ± 0.5  (loss of methoxide)

Start: N=C1C=CC1=O.OC1=C(F)N2CN12
N[C@]1([C@]2(F)C(=O)N3CN32)C=CC1=O	1.7 ± 0.9	-52.5 ± 0.9  (addition)
N=C1C=C[C@]1(O)[C@]1(F)C(=O)N2CN21	8.2 ± 0.9	-43.6 ± 0.9  (addition)
N=C1C(=O)C[C@H]1[C@@]1(F)C(=O)N2CN21	16.3 ± 1.0	-57.8 ± 0.9  (addition)
N=C1C=C[C@]1(O)[C@@]1(F)C(=O)N2CN21	16.9 ± 0.9	-44.8 ± 0.9  (addition)

Start: C=C1SC(C)/C(=C/C=O)N1C
C=C1S[C@H](C)[C@]2(/C=C\O)CN12	62.8 ± 0.8	16.0 ± 0.8
C=C/C(=C/C=O)N(C)C(C)=S	63.5 ± 0.8	10.9 ± 0.8
C[C@H]1S[C@]23COC=C[C@]12N3C	65.0 ± 0.8	39.1 ± 0.8
C=C(S)N(C)/C(C=C=O)=C/C	74.2 ± 2.2	26.2 ± 0.8
C=CC(/C=C/O)=[N+](/C)C(=C)[S-]	88.3 ± 0.8	43.9 ± 0.8

Start: C/C(Br)=N/CN.CC1NSSS1
C/C(Br)=N/CNSSNC(C)S	42.1 ± 2.2	4.3 ± 0.9

Start: CC1(O[SiH2]NN)CCC=NC1
CC12CC[CH-][NH+](C1)[SiH](NN)O2	55.5 ± 0.8	34.3 ± 0.8
C[C@]12CC[C@H](NC1)N(N)[SiH2]O2	55.8 ± 0.8	-3.9 ± 0.8
CC1(O[SiH](N)N)CCC=NC1	64.4 ± 0.8	-60.3 ± 0.8
CC1=CN=CCC1.NN[SiH2]O	69.9 ± 0.8	14.4 ± 0.8
C=NCC/C=C(\C)O[SiH2]NN	95.7 ± 0.8	25.6 ± 0.8
C=C/N=C\C(C)(C)O[SiH2]NN	107.2 ± 2.1	26.9 ± 0.8
C[C@]1([Si@H](O)NN)CCC=NC1	111.8 ± 2.2	-10.4 ± 0.8
C/N=C\[C@H]1C[C@@]1(C)O[SiH2]NN	117.3 ± 0.9	32.7 ± 0.8

Start: CC(=O)NCO[N+](=O)[O][Al-]([Cl])([Cl])[Cl]
C=N.CC(=O)O[N+](=O)[O][Al-]([Cl])([Cl])[Cl]	33.2 ± 0.9	35.9 ± 0.9
C=O.CC(=N)O[N+](=O)[O][Al-]([Cl])([Cl])[Cl]	58.4 ± 0.9	43.8 ± 0.9  (loss of formaldehyde)
C.O=C=NCO[N+](=O)[O][Al-]([Cl])([Cl])[Cl]	89.0 ± 0.9	23.9 ± 0.9  (loss of methane)

Start: C=C=C=NBC
C=C[C]/N=B\C	59.6 ± 0.7	21.5 ± 2.1  ([1,4] hydrogen shift)
CB=NC#CC	59.8 ± 0.5	-16.5 ± 0.4  ([1,5] hydrogen shift)
C=C1C=NBC1	84.0 ± 0.4	-23.5 ± 0.5

Start: CC(Br)C=O.ClC1C2=C1C2
C/C(Br)=C/O[C@]12C[C@@H]1[C@H]2Cl	16.5 ± 0.7	-52.2 ± 0.7  (addition)

Start: C#Cc1nc(O)co1.C/C=C1\SC1F
C#C[C@]12N=C(O)[C@H](O1)[C@]1(S[C@H]1F)[C@@H]2C	19.4 ± 1.0	-27.1 ± 1.0  ([4+2] cycloaddition)

Start: CCCON(C)CNN
C/N=C/NN.CCCO	60.6 ± 0.6	-25.4 ± 0.6
C=NCNN.CCCO	65.8 ± 0.6	-12.9 ± 0.6
C=CC.CN(O)CNN	72.4 ± 0.6	20.8 ± 0.6  (loss of propene)

Start: C=C[C@H]1CCO[C@H]1F
C=CC1[C]OCC1.F	59.0 ± 0.6	59.5 ± 0.6  (loss of hydrogen fluoride)
C=CC1(F)CCOC1	83.3 ± 0.6	7.5 ± 0.6
C=CC(CC)C(=O)F	90.5 ± 2.1	-11.4 ± 0.6
C=CC(C=C)C(O)F	90.8 ± 0.6	9.5 ± 0.6
C=CC(CF)CC=O	97.9 ± 0.6	8.7 ± 0.6

Start: CC(C)(O)/C(=C/N)CO
C=C(C=N)C(C)(C)O.O	39.3 ± 0.6	8.6 ± 0.6  (loss of water)
CC(C)(O)C(C=N)CO	58.4 ± 0.6	-0.5 ± 0.6
CC(C)=O.N/C=C\CO	65.2 ± 0.6	10.7 ± 0.6  (loss of acetone)